Calculated reactions, lowest barriers found (electronic energies, gas phase; products in contact; machine-learned potential, ±0.03 eV)

{
  "reactant": "CC1CCN2C1=CCC2(Cl)Cl",
  "reactions_ev": [
    {
      "product": "C[C@@H]1CCN2C(Cl)=CC[C@]12Cl",
      "barrier": 2.13,
      "reaction_energy": 0.02
    },
    {
      "product": "CC1CC[NH+]2C(Cl)=CC=C12.[Cl-]",
      "barrier": 3.12,
      "reaction_energy": 1.79,
      "type": "loss of chloride"
    },
    {
      "product": "CC1CC=[N+]2[C-]1CCC2(Cl)Cl",
      "barrier": 3.57,
      "reaction_energy": 1.6,
      "type": "[1,4] hydrogen shift"
    },
    {
      "product": "CC1[CH-]C[NH+]2C1=CCC2(Cl)Cl",
      "barrier": 3.97,
      "reaction_energy": 3.86,
      "type": "hydrogen shift"
    }
  ]
}